Loss of water: 10 computed examples (gas phase, electronic energies; products apart; closed-shell steps only; from a machine-learned potential)

(barrier, reaction energy; kcal/mol)
CO[C@](O)(S)N[C@@H](C)N | COC(=S)NC(C)N.O | 30.6 ± 0.6 | -10.0 ± 0.6
CCC(=C=N)N(O)/C(C)=C\N | CC/C(C#N)=N\C(C)=C/N.O | 34.2 ± 0.8 | -53.2 ± 0.8
O=CC(=S)C(O)(S)C1CC1 | O.O=CC(=S)C(=S)C1CC1 | 40.7 ± 0.7 | 9.4 ± 0.7
CC1N=CNC1(O)O | CC1N=CN=C1O.O | 54.9 ± 0.6 | 7.9 ± 0.6
N=C(N)C(N)(O)CSCO | N=C(N)C(=N)CSCO.O | 56.1 ± 0.7 | 16.8 ± 0.7
CN(BOC1=NC1)CNO | CN(BOC1=NC1)C=N.O | 63.2 ± 0.7 | -33.6 ± 0.7
CCC(=C(C)C)C(C)O | C=CC(CC)=C(C)C.O | 66.8 ± 0.4 | 10.9 ± 0.4
C=C(NO)[C@H]1CC[C@@H]1O | C=C(NO)C1=CCC1.O | 73.3 ± 0.7 | 15.3 ± 0.6
C=N[C@H](C)[C@](C)(O)C(=C)ON | C=N/C(C)=C(\C)C(=C)ON.O | 76.2 ± 0.8 | 12.0 ± 0.8
C=C1C=N/C1=C(/C)O | C=C=C1N=CC1=C.O | 86.1 ± 0.6 | 34.8 ± 0.6